Lowest calculated barriers found (gas phase, electronic energies; products apart; closed-shell steps only; from a machine-learned potential)

reaction, barrier, reaction energy (eV)
C[C@H]1C[C@@H](O)[C@@H]1CO -> CC(CC=O)CCO | 3.01 ± 0.09 | -0.42 ± 0.01
C[C@H]1C[C@@H](O)[C@@H]1CO -> C=C1[C@@H](C)C[C@H]1O.O | 3.25 ± 0.01 | +0.56 ± 0.01
C[C@H]1C[C@@H](O)[C@@H]1CO -> CC(C)C(C=O)CO | 3.34 ± 0.01 | -0.49 ± 0.01
CS[C@]1(Cl)[C@@H]2O/C(=C\O)[C@@]21F -> CSC1=C(F)/C(=C/O)OC1Cl | 0.67 ± 0.03 | -2.06 ± 0.03
CS[C@]1(Cl)[C@@H]2O/C(=C\O)[C@@]21F -> CS/C(Cl)=C\C(F)=C(/O)C=O | 2.87 ± 0.09 | -1.99 ± 0.03
[BH3-]O/C(OCOC(F)(F)F)=[O+]\C -> BOC(OC)OCOC(F)(F)F | 0.59 ± 0.04 | -1.05 ± 0.04
[BH3-]O/C(OCOC(F)(F)F)=[O+]\C -> BOC(=O)OC.COC(F)(F)F | 1.99 ± 0.04 | -1.47 ± 0.04
[BH3-]O/C(OCOC(F)(F)F)=[O+]\C -> BOC(=O)OCOC(F)(F)F.C | 2.12 ± 0.04 | -1.70 ± 0.04
[BH3-]O/C(OCOC(F)(F)F)=[O+]\C -> B.COCOC(F)(F)F.O=C=O | 2.69 ± 0.04 | +0.30 ± 0.04
[BH3-]O/C(OCOC(F)(F)F)=[O+]\C -> C=O.[BH3-]O/C(OC(F)(F)F)=[O+]\C | 3.95 ± 0.04 | +0.99 ± 0.04
[BH3-]O/C(OCOC(F)(F)F)=[O+]\C -> O=COC(F)(F)F.[BH3-][OH+][C]OC | 4.66 ± 0.04 | +2.41 ± 0.04